Calculated reactions, lowest barriers found (electronic energies, gas phase; relative to separate molecules; products apart, ions in contact; closed-shell steps only; machine-learned potential)

reaction, barrier, reaction energy (kcal/mol)
CC#CC1=C=CCCO1 -> C=CC#CC#CC.C=O | 35.8 ± 0.4 | 1.6 ± 0.4
CC#CC1=C=CCCO1 -> C=C=C=C1C=CCCO1 | 44.0 ± 0.4 | -32.0 ± 0.4
CC#CC1=C=CCCO1 -> CC=C=C=C=CCC=O | 68.9 ± 0.5 | -17.5 ± 0.4
CC#CC1=C=CCCO1 -> C/C=C1C2=C/1OCC=C2 | 69.4 ± 0.4 | 0.4 ± 0.4
CCCC1(O)CCCN1 -> CCCC(=O)CCCN | 37.0 ± 0.6 | 1.7 ± 0.6
CCCC1(O)CCCN1 -> CCCC1=NCCC1.O | 45.4 ± 0.6 | 6.9 ± 0.6
CCCC1(O)CCCN1 -> CCCC1=CCCN1.O | 48.6 ± 0.6 | 14.6 ± 0.6
CCCC1(O)CCCN1 -> CCCNC(=O)CCC | 72.7 ± 0.6 | -11.7 ± 0.6
CCCC1(O)CCCN1 -> CCCC1(O)C[CH-]C[NH2+]1 | 76.8 ± 0.6 | 70.0 ± 0.6
CCCC1(O)CCCN1 -> CCC/N=C(\O)CCC | 91.1 ± 0.6 | 3.6 ± 0.6
CCCC1(O)CCCN1 -> CCC.O=C1CCCN1 | 94.9 ± 0.6 | -4.2 ± 0.6
CC1(Cl)CC=C1S -> C=C/C(S)=C(\C)Cl | 35.2 ± 0.5 | -4.6 ± 0.5
CC1(Cl)CC=C1S -> CC1(Cl)CCC1=S | 51.9 ± 0.5 | -3.7 ± 0.5
CC1(Cl)CC=C1S -> CC1=CC=C1S.Cl | 66.3 ± 0.5 | 53.8 ± 0.5
CC1(Cl)CC=C1S -> CC1(Cl)C=CC1=S.[H][H] | 78.6 ± 0.5 | 32.8 ± 0.5
C#C/N=C(\C)F.SCC1BO1 -> C[C@@]1(F)N=C=CB[C@@H](CS)O1 | 6.0 ± 0.8 | -30.8 ± 0.8
C#C/N=C(\C)F.SCC1BO1 -> CC(F)N=C=CBC(=O)CS | 27.4 ± 0.8 | -35.2 ± 0.8
C#C/N=C(\C)F.SCC1BO1 -> C[C@@H](F)N=C=CB1O[C@H]1CS | 27.8 ± 0.8 | -47.2 ± 0.8
C#C/N=C(\C)F.SCC1BO1 -> C[C@@]1(F)N=C=CBO[C@H]1CS | 30.4 ± 0.8 | -55.1 ± 0.8
CC(=O)/[NH+]=C/CCO -> CC1=[NH+]CCC(O)O1 | 39.1 ± 0.6 | -21.4 ± 0.6
CC(=O)/[NH+]=C/CCO -> C=C[NH2+]C(C)=O.C=O | 42.9 ± 0.6 | 26.5 ± 0.6
CC(=O)/[NH+]=C/CCO -> C/C(O)=[NH+]/C=C/CO | 44.0 ± 0.6 | 3.5 ± 0.6
CC(=O)/[NH+]=C/CCO -> C=C/C=[NH+]/C(C)=O.O | 45.7 ± 0.6 | 6.3 ± 0.6
CC(=O)/[NH+]=C/CCO -> C/C=[NH+]/C(C)=O.C=O | 57.3 ± 0.6 | 15.2 ± 0.6
CC(=O)/[NH+]=C/CCO -> C=C(O)/[NH+]=C/CCO | 83.1 ± 0.6 | 9.2 ± 0.6
CC(=O)/[NH+]=C/CCO -> C#N.CC#[O+].CCO | 88.9 ± 0.6 | 37.2 ± 0.6
C/C=C/C1CCNN1CF -> C/C=C/C(CCN)/N=C/F | 68.9 ± 2.1 | -11.2 ± 0.7
C/C=C/C1CCNN1CF -> C[C@@H]1NCC[C@@H]2[C@H]1N2CF | 80.2 ± 2.1 | -10.1 ± 0.7
C/C=C/C1CCNN1CF -> CC/C=C/CC/N=N\CF | 87.0 ± 0.7 | 19.9 ± 0.7
C/C=C/C1CCNN1CF -> C/C=C/NCC/C=N\CF | 93.2 ± 0.8 | -1.2 ± 0.7